[R]C1=CC(=O)OC1=O with methanethiol (addition): computed barriers against R (gas phase, no zero-point energy; relative to separate molecules; lowest routes found)

R = dimethylphosphino: CP(C)C1=CC(=O)OC1=O.CS → CSC1(P(C)C)CC(=O)OC1=O

R,barrier / kJ/mol,reaction energy / kJ/mol
methylsulfonyl,170 ± 9,-117 ± 4
dihydroxyboryl,179 ± 9,-75 ± 4
methoxy,182 ± 3,-69 ± 3
dimethylphosphino,183 ± 4,-83 ± 4
H,184 ± 3,-93 ± 3
silyl,187 ± 3,-82 ± 3
ethyl,187 ± 3,-81 ± 3
methoxycarbonyl,192 ± 4,-90 ± 4
isopropyl,193 ± 4,-81 ± 4
trifluoromethoxy,194 ± 4,-88 ± 4
trifluoromethyl,195 ± 4,-103 ± 4
methyl,195 ± 3,-81 ± 3
acetyl,199 ± 4,-90 ± 4